Computed reactions, easiest found (gas phase, no zero-point energy; reactants and products apart; machine-learned potential, ±0.5 kcal/mol)

**ClCC1CO1.[SiH4]**

| product | barrier (kcal/mol) | reaction energy (kcal/mol) | kind |
|---|---|---|---|
| C=CCCl.O[SiH3] | 54 | -49 |  |
| [SiH3]OCCCCl | 54 | -65 |  |
| CC(CCl)O[SiH3] | 55 | -67 |  |
| CC1CO1.[SiH3]Cl | 72 | -38 |  |
| [H][H].[SiH3][C@@H](Cl)[C@@H]1CO1 | 79 | 7 |  |


**C1CC1C1CO1.C=P(C)(C)C**

| product | barrier (kcal/mol) | reaction energy (kcal/mol) | kind |
|---|---|---|---|
| CP1(C)(C)CCC(C2CC2)O1 | 40 | -58 |  |


**CO.O=C(O)CC1CO1**

| product | barrier (kcal/mol) | reaction energy (kcal/mol) | kind |
|---|---|---|---|
| COC(O)(O)CC1CO1 | 37 | -4 | addition |
| COC(=O)CC1CO1.O | 41 | -4 |  |
| COCC(O)CC(=O)O | 47 | -32 |  |